Lowest calculated barriers found (gas phase, no zero-point energy; products apart; closed-shell steps only)

reactant: CC1C=NC2(CC2)C1
product: CCC1=NC=C(C)C1
barrier: 243 ± 2 kJ/mol
reaction energy: -59 ± 2 kJ/mol

reactant: CC1C=NC2(CC2)C1
product: CC1[C]NC2(CC2)C1
barrier: 329 ± 2 kJ/mol
reaction energy: 149 ± 2 kJ/mol

reactant: CC1C=NC2(CC2)C1
product: C[C@@H]1CC2=N[C@@H]1CC2
barrier: 376 ± 9 kJ/mol
reaction energy: 262 ± 9 kJ/mol

reactant: CC(O)(CCS)ON
product: C=C(O)CCS.NO
barrier: 159 ± 2 kJ/mol
reaction energy: 95 ± 2 kJ/mol

reactant: CC(O)(CCS)ON
product: C/C(=C\CS)ON.O
barrier: 325 ± 2 kJ/mol
reaction energy: 86 ± 2 kJ/mol

reactant: CC(O)(CCS)ON
product: C=C(CCS)ON.O
barrier: 338 ± 2 kJ/mol
reaction energy: 83 ± 2 kJ/mol

reactant: CC(O)(CCS)ON
product: C.NOC(=O)CCS
barrier: 357 ± 2 kJ/mol
reaction energy: -8 ± 2 kJ/mol